Calculated reaction energies (electronic energies, gas phase; products apart; closed-shell steps only; ±2 kJ/mol)

**C/C=C1/N=CC=NS1**
1. CC1N=CC=NC1=S; energy change -20 kJ/mol  ([1,3] shift of a group)
2. C[C@@H]1C2=N[C@@H]1C=NS2; energy change 205 kJ/mol  (ring closure (ring of 4))
3. C=CC1=NC=CNS1; energy change 18 kJ/mol  ([1,7] hydrogen shift)
4. C=CC1=NCC=NS1; energy change -6 kJ/mol  ([1,5] hydrogen shift)

* * *

**CCC1=CCCN1N**
1. CCC1=[N+]([NH-])CCC1; energy change 36 kJ/mol  ([1,4] hydrogen shift)
2. C/C=C1\[CH-]CC[NH+]1N; energy change 228 kJ/mol  ([1,3] hydrogen shift)

* * *

**CCC(C#CN)(CN)CO[SiH3]**
1. CCC1(CO[SiH3])C=C(N)NC1; energy change -150 kJ/mol

* * *

**C=C=CC(=C/N)/C(S)=C\C**
1. C=C=C/C(C=N)=C(\S)CC; energy change -1 kJ/mol  ([1,5] hydrogen shift)
2. C=C=CC(C=N)/C(S)=C\C; energy change 34 kJ/mol
3. C/C=C(/S)C1=CC=CC1N; energy change -99 kJ/mol

* * *

**FC1CSCC1=C=S**
1. FC(=S)C1=CCSC1; energy change -58 kJ/mol  ([1,3] shift of a group)
2. F.S=C=C1C=CSC1; energy change 30 kJ/mol  (loss of hydrogen fluoride)
3. C=C1C(=S)SCC1F; energy change -59 kJ/mol  ([1,3] shift of a group)
4. C=C(C=S)C(F)C=S; energy change 60 kJ/mol

* * *

**CC#C/C(C)=N\OC**
1. CC(C)=C=C(C)N=O; energy change 14 kJ/mol  ([1,5] shift of a group)